Isomers, calculated energies in kcal/mol (gas phase, no zero-point energy; best shapes found; ±0.4 kcal/mol)

CC(=[NH2+])C1CC1 < C=C/C=C(/C)[NH3+] < C=C([NH3+])C1CC1 < C[C@]1([NH3+])[C@H]2C[C@H]21
0.0, 10.7, 20.8, 30.9